Calculated start, saddle point and product (gas phase, no zero-point energy; machine-learned potential, ±0.9 kcal/mol)

COC(O)Cc1ccc(C#N)cc1 → CO.N#Cc1ccc(CC=O)cc1 (loss of methanol)

Reactant (Å):
C 0.09 1.62 0.75
O 1.12 1.08 1.53
O 0.13 3.02 0.73
C -0.14 3.59 2.00
C 0.16 1.17 -0.70
C -0.02 -0.32 -0.85
C -1.30 -0.86 -0.98
C -1.48 -2.24 -1.08
C -0.37 -3.08 -1.04
C -0.55 -4.50 -1.14
N -0.70 -5.65 -1.22
C 0.91 -2.55 -0.90
C 1.08 -1.18 -0.81
H -0.83 1.27 1.23
H 1.95 1.38 1.16
H 0.62 3.30 2.73
H -0.12 4.67 1.86
H -1.12 3.29 2.36
H -0.62 1.69 -1.25
H 1.12 1.48 -1.11
H -2.16 -0.21 -1.02
H -2.47 -2.65 -1.18
H 1.76 -3.21 -0.88
H 2.07 -0.77 -0.71

Transition state (Å), 45 kcal/mol above it:
C 0.48 1.41 0.75
O 1.73 1.17 1.09
O 0.68 3.04 0.77
C 0.04 3.72 1.85
C 0.03 1.06 -0.65
C -0.15 -0.43 -0.78
C -1.42 -0.97 -0.99
C -1.60 -2.34 -1.09
C -0.49 -3.19 -0.98
C -0.67 -4.61 -1.09
N -0.81 -5.75 -1.18
C 0.78 -2.66 -0.76
C 0.94 -1.28 -0.66
H -0.30 1.25 1.50
H 1.66 2.51 1.06
H 0.18 3.16 2.78
H 0.48 4.71 1.94
H -1.02 3.81 1.63
H -0.90 1.58 -0.88
H 0.80 1.41 -1.34
H -2.27 -0.31 -1.08
H -2.58 -2.76 -1.26
H 1.63 -3.32 -0.67
H 1.92 -0.87 -0.47

Product (Å), at 8 kcal/mol:
C 1.60 0.92 1.23
O 1.00 1.55 2.07
O -1.31 2.63 0.72
C -1.78 3.87 1.22
C 1.24 0.87 -0.24
C 0.69 -0.50 -0.54
C -0.69 -0.71 -0.58
C -1.20 -1.97 -0.87
C -0.33 -3.03 -1.09
C -0.85 -4.34 -1.38
N -1.27 -5.38 -1.64
C 1.05 -2.84 -1.02
C 1.55 -1.57 -0.77
H 2.46 0.29 1.52
H -0.63 2.31 1.33
H -2.26 3.76 2.20
H -0.97 4.60 1.31
H -2.51 4.25 0.52
H 0.51 1.65 -0.45
H 2.15 1.04 -0.82
H -1.36 0.12 -0.39
H -2.27 -2.13 -0.92
H 1.72 -3.67 -1.18
H 2.62 -1.41 -0.74

Changing bonds at start, saddle and product (Å; atoms numbered as listed): C1–O3 1.40, 1.64, 3.41; O2–H15 0.96, 1.34, 1.94; O3–H15 2.49, 1.15, 0.97